Calculated reactions, lowest barriers found (gas phase, no zero-point energy; reactants and products apart; closed-shell steps only)

Reactions of CC(=O)N1NC(=O)S1.FCC([SiH3])Cl
* C[C@@H](O[SiH2][C@H](Cl)CF)N1NC(=O)S1, activation energy 36.9 ± 0.9 kcal/mol, energy change -37.0 ± 0.9 kcal/mol  (addition)
* CC(=O)N(S)NC(=O)[SiH2]C(Cl)CF, activation energy 61.5 ± 0.9 kcal/mol, energy change -27.4 ± 0.9 kcal/mol


Reactions of CCC(Br)=C(Cl)Cl
* Br.CC=C=C(Cl)Cl, activation energy 75.3 ± 0.5 kcal/mol, energy change 32.5 ± 0.5 kcal/mol  (loss of hydrogen bromide)
* ClC(Cl)C1(Br)CC1, activation energy 81.0 ± 2.1 kcal/mol, energy change 6.7 ± 0.5 kcal/mol
* CC/C(Cl)=C(/Cl)Br, activation energy 113.7 ± 0.5 kcal/mol, energy change -0.1 ± 0.5 kcal/mol